Computed reactions and their energies (electronic energies, gas phase; products apart, ions in contact; ±0.6 kcal/mol)

Start: CC(=O)/C=C(\[O-])CCl
1. CC(=O)C1CC1=O.[Cl-]; ΔE = 12.5 kcal/mol  (loss of chloride)
2. C/C([O-])=C\C(O)=C/Cl; ΔE = 24.9 kcal/mol  ([1,3] hydrogen shift)
3. CC(=O)C/C([O-])=C/Cl; ΔE = 13.2 kcal/mol  ([1,3] hydrogen shift)
4. CC(O)=C=C([O-])CCl; ΔE = 41.1 kcal/mol  ([1,3] hydrogen shift)
5. C=C([O-])CC(=O)CCl; ΔE = 18.6 kcal/mol  ([1,3] hydrogen shift)
6. C/C(C=O)=C(\[O-])CCl; ΔE = 2.0 kcal/mol

---

Start: CC[C@]1(O)[C@@H](C)CP1C
1. CCC(=O)C(C)CPC; ΔE = -7.4 kcal/mol
2. CC.CC1CP(C)C1=O; ΔE = 9.7 kcal/mol  (loss of ethane)

---

Start: C=C(CBr)/C(CO)=C(/C)OC
1. CC/C(CBr)=C(/CO)C(C)=O; ΔE = -23.4 kcal/mol  ([1,5] shift of a group)
2. C=C(CBr)C(C)(CO)C(C)=O; ΔE = -23.8 kcal/mol  ([1,3] shift of a group)
3. C=C(CBr)/C(=C\O)C(C)OC; ΔE = -3.4 kcal/mol  ([1,3] hydrogen shift)